Lowest calculated barriers found (gas phase, no zero-point energy; products apart; ±0.5 kcal/mol)

From CC(CN)C(=S)Cl

| product | barrier (kcal/mol) | reaction energy (kcal/mol) | kind |
|---|---|---|---|
| C/C=C(/S)Cl.C=N | 37.4 | +29.4 |  |
| C/C(CN)=C(/S)Cl | 45.0 | +5.4 |  |
| CC(=C=S)CN.Cl | 46.2 | +22.0 | loss of hydrogen chloride |
| C/C(C[NH3+])=C(\[S-])Cl | 48.4 | +27.5 | [1,3] hydrogen shift |